Lowest calculated barriers found (gas phase, electronic energies; reactants and products apart; closed-shell steps only)

{
 "reactant": "C=C1OC(F)(F)CN1C",
 "reactions_kcal_mol": [
  {
   "product": "C#CN(C)CC(O)(F)F",
   "reaction_energy": 30.8,
   "barrier": 62.7,
   "error": 0.6
  },
  {
   "product": "C=C1OC(F)=CN1C.F",
   "reaction_energy": 31.1,
   "barrier": 67.5,
   "error": 0.6,
   "type": "loss of hydrogen fluoride"
  },
  {
   "product": "CC1=[N+](C)[CH-]C(F)(F)O1",
   "reaction_energy": 26.4,
   "barrier": 79.5,
   "error": 0.7,
   "type": "[1,4] hydrogen shift"
  },
  {
   "product": "C=C(F)F.CN1CC1=O",
   "reaction_energy": 54.3,
   "barrier": 96.4,
   "error": 2.1
  }
 ]
}
{
 "reactant": "O=C=C1OC=CCC1=O",
 "reactions_kcal_mol": [
  {
   "product": "C=CC=O.O=C=C=C=O",
   "reaction_energy": 7.4,
   "barrier": 53.9,
   "error": 0.4,
   "type": "retro-[4+2] cycloaddition"
  },
  {
   "product": "O=C=C1C(=O)CC1C=O",
   "reaction_energy": -2.3,
   "barrier": 57.7,
   "error": 2.1,
   "type": "[1,3] shift of a group"
  },
  {
   "product": "C=CC1OC(=C=O)C1=O",
   "reaction_energy": 27.1,
   "barrier": 72.3,
   "error": 0.4,
   "type": "[3,3] sigmatropic shift"
  },
  {
   "product": "O=C=C/C=C\\OC=C=O",
   "reaction_energy": 29.0,
   "barrier": 78.5,
   "error": 0.4
  }
 ]
}
{
 "reactant": "CCC(O)(CS)C(=O)C(=S)Cl",
 "reactions_kcal_mol": [
  {
   "product": "CC[C@@]1(O)CS[C@@](S)(Cl)C1=O",
   "reaction_energy": -15.7,
   "barrier": 25.1,
   "error": 0.8
  },
  {
   "product": "CCC(=O)CS.O=C=C(S)Cl",
   "reaction_energy": 28.5,
   "barrier": 44.3,
   "error": 0.8
  },
  {
   "product": "CC[C@@]1(O)CS[C@]1(O)C(=S)Cl",
   "reaction_energy": 3.6,
   "barrier": 45.4,
   "error": 0.8
  },
  {
   "product": "CC[C@@]1(CS)O[C@](S)(Cl)C1=O",
   "reaction_energy": 5.9,
   "barrier": 45.9,
   "error": 0.8
  },
  {
   "product": "CCC1(O)CSC1=O.S=CCl",
   "reaction_energy": 7.9,
   "barrier": 69.3,
   "error": 0.9
  },
  {
   "product": "C/C=C(\\CS)C(=O)C(=S)Cl.O",
   "reaction_energy": 9.7,
   "barrier": 75.9,
   "error": 0.8,
   "type": "loss of water"
  }
 ]
}
{
 "reactant": "C=C=CC1(Br)CCC1",
 "reactions_kcal_mol": [
  {
   "product": "Br.C#CC=C1CCC1",
   "reaction_energy": 21.3,
   "barrier": 42.0,
   "error": 0.6,
   "type": "loss of hydrogen bromide"
  },
  {
   "product": "Br.C=C=CC1=CCC1",
   "reaction_energy": 21.4,
   "barrier": 44.9,
   "error": 0.6,
   "type": "loss of hydrogen bromide"
  },
  {
   "product": "BrC1=CCC1.C#CC",
   "reaction_energy": 29.0,
   "barrier": 62.6,
   "error": 0.6
  },
  {
   "product": "C=C1C=C(Br)CCC1",
   "reaction_energy": -40.2,
   "barrier": 70.7,
   "error": 0.6,
   "type": "[1,3] shift of a group"
  },
  {
   "product": "C=C.C=C=CC(=C)Br",
   "reaction_energy": 23.4,
   "barrier": 72.6,
   "error": 2.1,
   "type": "retro-[2+2] cycloaddition"
  }
 ]
}
{
 "reactant": "BNC(N)OC.S=NC[C-]1C2O[S+]12",
 "reactions_kcal_mol": [
  {
   "product": "BN([C@@H]1OS[C@H]1CN=S)[C@@H](N)OC",
   "reaction_energy": -18.7,
   "barrier": 63.7,
   "error": 2.2
  }
 ]
}
{
 "reactant": "C=C1CNC1(S)Br",
 "reactions_kcal_mol": [
  {
   "product": "Br.C=C1CNC1=S",
   "reaction_energy": 0.3,
   "barrier": 14.3,
   "error": 0.5,
   "type": "loss of hydrogen bromide"
  },
  {
   "product": "Br.C=C1CN=C1S",
   "reaction_energy": 12.5,
   "barrier": 16.9,
   "error": 0.6,
   "type": "loss of hydrogen bromide"
  },
  {
   "product": "C=C1C[NH2+]C1([S-])Br",
   "reaction_energy": 12.8,
   "barrier": 30.9,
   "error": 0.5,
   "type": "[1,3] hydrogen shift"
  },
  {
   "product": "C=C1CN=C1Br.S",
   "reaction_energy": 16.3,
   "barrier": 49.2,
   "error": 2.1,
   "type": "loss of hydrogen sulfide"
  },
  {
   "product": "C[C@@]12CN1[C@@]2(S)Br",
   "reaction_energy": 17.3,
   "barrier": 85.2,
   "error": 0.5
  }
 ]
}
{
 "reactant": "CC1C=CN(C(N)=S)O1",
 "reactions_kcal_mol": [
  {
   "product": "CC1C=CN(C(=N)S)O1",
   "reaction_energy": 16.9,
   "barrier": 41.3,
   "error": 0.6,
   "type": "[1,3] hydrogen shift"
  },
  {
   "product": "CC1C=CN=C(N)SO1",
   "reaction_energy": -13.4,
   "barrier": 45.2,
   "error": 2.1,
   "type": "[1,3] shift of a group"
  },
  {
   "product": "C[C@@H]1O[C@@]2(N)N=C[C@@H]1S2",
   "reaction_energy": -25.0,
   "barrier": 45.4,
   "error": 2.1
  },
  {
   "product": "CC(=O)/C=C\\N=C(\\N)S",
   "reaction_energy": -29.5,
   "barrier": 52.8,
   "error": 2.1
  }
 ]
}
{
 "reactant": "C=C(Cl)C1=CC1.N#CNC=C=N",
 "reactions_kcal_mol": [
  {
   "product": "C=C(Cl)C1(C(=N)/C=N\\C#N)CC1",
   "reaction_energy": -61.9,
   "barrier": 16.9,
   "error": 0.8,
   "type": "addition"
  },
  {
   "product": "N=C=CNC1=NCC(Cl)=C2CC12",
   "reaction_energy": -38.3,
   "barrier": 25.1,
   "error": 0.9,
   "type": "[4+2] cycloaddition"
  }
 ]
}